Calculated start, saddle point and product (gas phase, electronic energies; ±0.8 kcal/mol)

CC(=O)NC/C=C/CO[N+](=O)[O-] → C=CC(CNC(C)=O)O[N+](=O)[O-] ([3,3] sigmatropic shift)

Start (Å)
C -2.56 0.38 0.24
C -1.12 0.09 -0.00
C -0.69 -1.08 -0.46
C 0.74 -1.42 -0.76
O -2.81 0.69 1.64
N -2.81 -0.43 2.47
O -2.82 -0.14 3.64
O -2.81 -1.52 1.95
N 1.70 -0.41 -0.38
C 2.14 0.52 -1.27
C 3.15 1.51 -0.73
O 1.78 0.54 -2.43
H -2.88 1.30 -0.24
H -3.20 -0.44 -0.07
H -0.42 0.90 0.20
H -1.40 -1.87 -0.65
H 0.86 -1.58 -1.83
H 1.00 -2.35 -0.26
H 1.99 -0.34 0.58
H 3.17 1.54 0.36
H 4.14 1.23 -1.09
H 2.91 2.50 -1.12

Saddle point (Å), 30.7 kcal/mol above the start
C -2.65 0.68 -0.57
C -1.33 0.36 -0.78
C -0.99 -0.99 -0.75
C 0.41 -1.48 -0.69
O -2.83 0.29 1.50
N -1.68 -0.21 1.73
O -0.77 0.48 2.17
O -1.47 -1.39 1.32
N 1.27 -0.62 0.06
C 2.13 0.24 -0.57
C 2.89 1.18 0.34
O 2.28 0.24 -1.78
H -2.97 1.71 -0.46
H -3.42 -0.06 -0.71
H -0.56 1.11 -0.70
H -1.76 -1.71 -0.96
H 0.81 -1.52 -1.71
H 0.42 -2.49 -0.28
H 1.02 -0.45 1.03
H 2.62 1.06 1.39
H 3.95 0.99 0.21
H 2.69 2.20 0.02

Product (Å), 3.3 kcal/mol from the start
C -2.51 0.95 -1.16
C -1.32 0.48 -0.81
C -1.08 -0.97 -0.50
C 0.37 -1.38 -0.24
O -2.87 -1.09 2.48
N -1.96 -0.81 1.75
O -1.02 -0.07 1.96
O -2.01 -1.46 0.52
N 1.24 -0.38 0.34
C 2.14 0.30 -0.43
C 2.96 1.33 0.30
O 2.27 0.10 -1.62
H -2.66 1.99 -1.37
H -3.38 0.30 -1.22
H -0.46 1.14 -0.75
H -1.44 -1.58 -1.32
H 0.81 -1.63 -1.20
H 0.37 -2.27 0.38
H 1.09 -0.09 1.29
H 2.77 1.35 1.38
H 4.01 1.11 0.13
H 2.75 2.31 -0.12

Bond lengths, start to saddle to product (Å; atoms in order): C1-O5 1.45, 2.11, 4.18; C3-O8 3.25, 2.16, 1.46